Easiest reactions found, calculated (gas phase, no zero-point energy; relative to separate molecules; machine-learned potential)

**CN1CC=NC1.CNSC(N)F**
* CNS[C@@H](F)N[C@H]1CN(C)CN1, Ea = 2.16 ± 0.04 eV, ΔE -0.54 ± 0.04 eV

* * *

**C#[N+][O-].CC(=O)/C=C/c1ccncc1**
* CC1(/C=C/c2ccncc2)OC=NO1, Ea = 0.70 ± 0.04 eV, ΔE -1.41 ± 0.04 eV
* C=NO/C(=C\c1ccncc1)C(C)=O, Ea = 1.89 ± 0.10 eV, ΔE -0.97 ± 0.04 eV

* * *

**CC(=O)/C=C\c1cccs1**
* CC1=CC=C2SC=CC2O1, Ea = 1.31 ± 0.03 eV, ΔE +0.64 ± 0.03 eV

* * *

**C=CC(=O)CC1CO1.O=CO**
* O=COC/C=C(\O)CC1CO1, Ea = 0.51 ± 0.02 eV, ΔE -0.43 ± 0.02 eV
* O=COCCC(=O)CC1CO1, Ea = 1.51 ± 0.02 eV, ΔE -0.64 ± 0.02 eV
* C[C@@H](OC=O)C(=O)C[C@H]1CO1, Ea = 1.64 ± 0.02 eV, ΔE -0.70 ± 0.02 eV
* O=C(O)C/C=C(\O)CC1CO1, Ea = 1.85 ± 0.02 eV, ΔE -0.97 ± 0.02 eV
* C/C=C(/CC1CO1)OC(=O)O, Ea = 2.04 ± 0.02 eV, ΔE -0.85 ± 0.02 eV